Hydrogen transfer between molecules: 6 computed examples (electronic energies, gas phase; relative to the pair in contact; from a machine-learned potential, ±0.5 kcal/mol)

(barrier; kcal/mol)
C=C(C)S(C)=O.[OH-] | O.[CH-]=C(C)S(C)=O | 11
C/C=C/C(F)F.[OH-] | O.[CH2-]/C=C/C(F)F | 11
C=C/C=C\OC(F)(F)F.[O-]O | OO.[CH2-]C=C=COC(F)(F)F | 7
C=C/C=C/Br.[OH3+] | C[CH+]/C=C/Br.O | 1
C#C/C=C\C=C.C[O-] | C#C/C=[C-]\C=C.CO | 1
C=C/C=C/COC.C[O-] | C=C/[C-]=C/COC.CO | 7